Easiest reactions found, calculated (electronic energies, gas phase; relative to separate molecules; products apart, ions in contact; closed-shell steps only)

Start: O/C(CCl)=C1/CCO1
- C=C(O)C1=CCO1.Cl: barrier 35.5 ± 0.6 kcal/mol, ΔE 19.6 ± 0.6 kcal/mol  (loss of hydrogen chloride)
- O=C(CCl)C1(O)CC1: barrier 54.1 ± 0.6 kcal/mol, ΔE -14.2 ± 0.6 kcal/mol
- O=C(CCl)C1CCO1: barrier 68.3 ± 0.6 kcal/mol, ΔE -5.9 ± 0.6 kcal/mol
- C=C=C(O)CCl.C=O: barrier 71.6 ± 0.7 kcal/mol, ΔE 27.9 ± 0.6 kcal/mol  (retro-[2+2] cycloaddition)
Start: C/C=N\[C@@]12CCO[C@@H]1O2
- C=C/N=C1/CCOC1O: barrier 37.7 ± 0.6 kcal/mol, ΔE -8.6 ± 0.6 kcal/mol
- CC/N=C1/CCOC1=O: barrier 42.8 ± 0.7 kcal/mol, ΔE -31.9 ± 0.6 kcal/mol
- C/C=N\C1=CCOC1O: barrier 48.6 ± 0.7 kcal/mol, ΔE -10.1 ± 0.6 kcal/mol
- C=C/N=C1\CCOCO1: barrier 66.5 ± 0.7 kcal/mol, ΔE -7.0 ± 0.6 kcal/mol
Start: C=C[C@@]1(C=O)[C@H](C)[C@@]1(F)P
- C/C=C(/C=O)C(C)C(F)=P: barrier 24.3 ± 0.7 kcal/mol, ΔE -16.5 ± 0.7 kcal/mol
- C/C=C(\C=O)C(C)C(F)=P: barrier 30.8 ± 0.7 kcal/mol, ΔE -14.7 ± 0.7 kcal/mol
- C=C/C(=C\O)C(C)C(F)=P: barrier 44.3 ± 0.8 kcal/mol, ΔE -6.0 ± 0.7 kcal/mol
- C/C=C(C=O)\C(C)=C(\F)P: barrier 45.7 ± 0.8 kcal/mol, ΔE -19.2 ± 0.7 kcal/mol
- C[C@H]1[C@]2(C=O)CCP[C@]12F: barrier 50.8 ± 2.1 kcal/mol, ΔE -26.1 ± 0.7 kcal/mol
- C=C[C@]1(C=O)C(=P)[C@H]1C.F: barrier 56.3 ± 0.7 kcal/mol, ΔE 13.8 ± 0.7 kcal/mol  (loss of hydrogen fluoride)
Start: C=NCC1[BH2-][NH2+]1.CP/N=C(\C)N
- C/P=N/[C@@](C)(N)N(C)C[C@H]1[BH2-][NH2+]1: barrier 34.9 ± 0.8 kcal/mol, ΔE -1.3 ± 0.8 kcal/mol  (addition)
Start: C=CC1(C)CNC(=O)OC1
- C=CC1(C)CN=C(O)OC1: barrier 47.2 ± 0.7 kcal/mol, ΔE 12.2 ± 0.7 kcal/mol  ([1,3] hydrogen shift)
- C[C@@H]1[C@@H]2NC(=O)OC[C@]12C: barrier 70.8 ± 2.1 kcal/mol, ΔE 4.8 ± 0.7 kcal/mol
- C=CC(C)(CO)CN=C=O: barrier 75.4 ± 0.7 kcal/mol, ΔE 14.6 ± 0.7 kcal/mol
- CC12CCOC(=NC1)OC2: barrier 82.7 ± 0.7 kcal/mol, ΔE 45.5 ± 0.7 kcal/mol
- C[C@@H]1N2C[C@]1(C)COC2=O: barrier 88.5 ± 0.8 kcal/mol, ΔE 20.1 ± 0.7 kcal/mol
- C[C@@H]1OC2=NC[C@@]1(C)CO2: barrier 88.9 ± 0.7 kcal/mol, ΔE 69.9 ± 0.7 kcal/mol
- C=CC(C)(C=O)CNC=O: barrier 89.7 ± 0.7 kcal/mol, ΔE 11.8 ± 0.7 kcal/mol
- CC12CCN(C1)C(=O)OC2: barrier 98.7 ± 0.8 kcal/mol, ΔE 0.5 ± 0.7 kcal/mol
- C=CC(C)(C=N)COC=O: barrier 101.6 ± 0.7 kcal/mol, ΔE 22.6 ± 0.7 kcal/mol
- C=CC(C)COC(=O)N=C: barrier 112.8 ± 0.7 kcal/mol, ΔE 23.3 ± 0.7 kcal/mol
Start: CC1[BH2-][NH2+]O1.OC#COC=S
- C[C@@]1([C@@H]([C]O)OC=S)[BH2-][NH2+]O1: barrier 31.9 ± 2.1 kcal/mol, ΔE -22.8 ± 0.8 kcal/mol  (addition)
- C[C@@H]1O[NH2+][BH2-][C@@]1(O)[C]OC=S: barrier 41.0 ± 0.8 kcal/mol, ΔE -33.9 ± 0.8 kcal/mol
Start: C=C(CF)[SiH](O)N(C)C
- C=C=C.CN(C)[SiH](O)F: barrier 40.3 ± 0.6 kcal/mol, ΔE -14.2 ± 0.6 kcal/mol
- C=CCF.CN(C)[SiH]=O: barrier 61.1 ± 0.6 kcal/mol, ΔE 41.2 ± 0.6 kcal/mol
- CN(C)[Si@@H]1O[C@@]1(C)CF: barrier 68.5 ± 0.6 kcal/mol, ΔE 26.2 ± 0.6 kcal/mol
- CN1C[C@@](C)(CF)[Si@H]1O: barrier 96.9 ± 0.8 kcal/mol, ΔE -4.6 ± 0.6 kcal/mol
Start: C=C(N)CCCCN
- N=C1CC1CCCN.[H][H]: barrier 102.7 ± 0.6 kcal/mol, ΔE 54.1 ± 0.6 kcal/mol  (loss of hydrogen)
- NC1CCCCNC1: barrier 104.3 ± 0.6 kcal/mol, ΔE -3.8 ± 0.6 kcal/mol
Start: CP1CC(=S)S1
- C=PSC(=C)S: barrier 48.9 ± 0.4 kcal/mol, ΔE 23.0 ± 0.4 kcal/mol
- C=C1SP(C)S1: barrier 53.5 ± 2.0 kcal/mol, ΔE -1.2 ± 0.4 kcal/mol  ([1,3] shift of a group)
- C=PCC(=S)S: barrier 54.2 ± 2.0 kcal/mol, ΔE 25.4 ± 0.4 kcal/mol
- C=PC.S=C=S: barrier 55.1 ± 0.4 kcal/mol, ΔE 21.7 ± 0.4 kcal/mol  (retro-[2+2] cycloaddition)
- C/P=C\C(=S)S: barrier 62.1 ± 0.4 kcal/mol, ΔE 23.4 ± 0.4 kcal/mol
- CP1C=C(S)S1: barrier 63.5 ± 0.4 kcal/mol, ΔE 9.5 ± 0.4 kcal/mol  ([1,3] hydrogen shift)
Start: C=CC(=O)C(=S)C=C
- C=CC1=[O+]CC=C1[S-]: barrier 34.5 ± 0.6 kcal/mol, ΔE 13.7 ± 2.1 kcal/mol  (ring closure (ring of 5))
- O=C=CCCC=C=S: barrier 58.9 ± 0.7 kcal/mol, ΔE 7.7 ± 0.6 kcal/mol  ([3,3] sigmatropic shift)
- C=C=C=O.CC=C=S: barrier 85.9 ± 0.6 kcal/mol, ΔE 47.3 ± 0.6 kcal/mol
Start: C/C=C/SC[SiH2]Br
- C[C@@H]1CSC[Si@H]1Br: barrier 48.8 ± 0.5 kcal/mol, ΔE -24.6 ± 0.5 kcal/mol
- C=[SiH]Br.CCC=S: barrier 56.4 ± 0.5 kcal/mol, ΔE 43.7 ± 0.5 kcal/mol
- Br.C/C=C/SC=[SiH2]: barrier 80.7 ± 0.5 kcal/mol, ΔE 73.5 ± 0.5 kcal/mol  (loss of hydrogen bromide)
Start: C=C(N)CCCl.CSSS
- CSS(=S)C(C)(N)CCCl: barrier 8.0 ± 0.7 kcal/mol, ΔE -10.0 ± 0.7 kcal/mol  (addition)
- CSCC(=[NH2+])CCCl.[S-]S: barrier 51.2 ± 2.1 kcal/mol, ΔE 40.4 ± 2.1 kcal/mol  (substitution at sulfur)